Computed reactions and their energies (gas phase, electronic energies; products apart; closed-shell steps only; from a machine-learned potential, ±0.6 kcal/mol)

product, reaction energy (kcal/mol)

C[C@@H]1C[C@@]1(O)CF
CC(C)C(=O)CF	-18
C=CC(C)(O)CF	-7
CC1C/C1=C\F.O	25  (loss of water)
CC1C/C1=C/F.O	25  (loss of water)
CC1C=C1CF.O	40  (loss of water)

CC/C=C(/C)OCBr
Br.CC1=CC(C)CO1	-1  (loss of hydrogen bromide)
C=O.CC/C=C(/C)Br	13  (loss of formaldehyde)
CCC(CBr)C(C)=O	-22  ([1,3] shift of a group)

FOC1=CCSC1=S
O=C1C(=S)SCC1F	-77  ([1,3] shift of a group)
[O-]C1=CC[S+]=C1SF	-45  ([1,4] shift of a group)
C=CC(=O)F.S=C=S	-85